Lowest calculated barriers found (gas phase, electronic energies; reactants and products apart; closed-shell steps only; from a machine-learned potential)

# CC/C(=C/Br)C(P)ON
  CC/C(=C\P)CBr.N=O   Ea = 191 ± 3 kJ/mol   energy change 90 ± 3 kJ/mol
  CC/C(C=O)=C/Br.NP   Ea = 220 ± 9 kJ/mol   energy change -145 ± 3 kJ/mol
  CC/C(C=P)=C/Br.NO   Ea = 223 ± 3 kJ/mol   energy change 41 ± 3 kJ/mol

# O=CCCC(=O)OCO
  C=O.O=CCCC(=O)O   Ea = 101 ± 2 kJ/mol   energy change 71 ± 2 kJ/mol  (loss of formaldehyde)
  OCOC1(O)CC=CO1   Ea = 206 ± 2 kJ/mol   energy change 76 ± 2 kJ/mol
  OCOC1=CCC(O)O1   Ea = 224 ± 2 kJ/mol   energy change 98 ± 2 kJ/mol
  O=C1CCC(OCO)O1   Ea = 278 ± 2 kJ/mol   energy change -6 ± 2 kJ/mol
  O=CC/C=C(\O)OCO   Ea = 333 ± 2 kJ/mol   energy change 111 ± 2 kJ/mol  ([1,3] hydrogen shift)

# C=C(C)C(=S)C(=O)ON
  CC(C)=C1SNOC1=O   Ea = 222 ± 9 kJ/mol   energy change -8 ± 3 kJ/mol
  C=C1COC(ON)C1=S   Ea = 430 ± 3 kJ/mol   energy change 69 ± 3 kJ/mol

# CC(CO)C1(C)CCC1
  C=C.C=C(C)C(C)CO   Ea = 278 ± 9 kJ/mol   energy change 84 ± 2 kJ/mol  (retro-[2+2] cycloaddition)
  C=C(CCC)C(C)CO   Ea = 291 ± 8 kJ/mol   energy change -22 ± 2 kJ/mol
  C=O.CCC1(C)CCC1   Ea = 386 ± 2 kJ/mol   energy change 78 ± 2 kJ/mol  (loss of formaldehyde)

# CC(Cl)=C=CN.O=C(Br)CNO
  C/C(Cl)=C(\C=N)C(O)(Br)CNO   Ea = 44 ± 4 kJ/mol   energy change -100 ± 4 kJ/mol  (addition)
  C/C(Cl)=C\C=N.O=C(Br)CNO   Ea = 66 ± 4 kJ/mol   energy change -74 ± 4 kJ/mol
  C[C@](Cl)(C#CN)O[C@H](Br)CNO   Ea = 194 ± 4 kJ/mol   energy change 25 ± 4 kJ/mol  (addition)
  CC(Cl)/C(=C/N)ONCC(=O)Br   Ea = 195 ± 4 kJ/mol   energy change -126 ± 4 kJ/mol  (addition)

# C/C=C(/CC)N=S
  C=C/C(CC)=N\S   Ea = 77 ± 9 kJ/mol   energy change -55 ± 9 kJ/mol  ([1,5] hydrogen shift)